Loss of methanethiol, calculated (gas phase, no zero-point energy; products apart; closed-shell steps only; ±3 kJ/mol)

(reaction energy; kJ/mol)
CN[C@](S)(O[C@H](Cl)CF)SC | CNC(=S)OC(Cl)CF.CS | -25
CSN/C(SS)=C(\C)Cl | C=C(Cl)C(=N)SS.CS | 29
CSC(C)(C)/N=C(\C)S | C=C(S)N=C(C)C.CS | 88
CSC1(N)CCC1=O | CS.N[C@]12C[C@H]1C2=O | 189